[1,3] shift of a group, calculated barrier and reaction energy (electronic energies, gas phase; closed-shell steps only)

(barrier, reaction energy; eV)
BC(=O)C#CC(C)C → BC#CC(=O)C(C)C: 2.95 ± 0.03, -0.69 ± 0.02
CC1(O)CN1C(=N)Br → CC1(O)CNC(Br)=N1: 2.17 ± 0.03, -1.08 ± 0.02
CCC(N)=C=C=COC#N → CCC(N)=C=C(C#N)C=O: 2.17 ± 0.09, -1.51 ± 0.03
C[C@@H]1O[C@H]1N=O → CC1OC=NO1: 1.78 ± 0.09, -1.66 ± 0.02
C=C[C@@]1(C(=C)O)C[C@H]1C → C=CC1=C(O)CCC1C: 2.41 ± 0.09, -1.19 ± 0.02
CNC(S)=C=C=S → CC(=C=S)C(=N)S: 2.96 ± 0.02, -0.49 ± 0.02
COC(=C=C=O)C(=O)Cl → CC(=C=O)C(=O)C(=O)Cl: 2.31 ± 0.03, -1.39 ± 0.03
NOC#CC=C(O)O → NC(=C=O)C=C(O)O: 0.50 ± 0.09, -2.81 ± 0.02
CC/C(CO)=C(\Br)NC → C=C(CC)C(O)(Br)NC: 2.52 ± 0.03, -0.31 ± 0.03
FC(=C=S)C[SiH3] → C=C(F)C([SiH3])=S: 2.10 ± 0.02, -0.45 ± 0.02
CCC(COC)C(Br)=C=O → CCC(=O)/C(Br)=C\COC: 3.57 ± 0.03, -0.33 ± 0.03
C=C(C)OC(=O)S → CC(=O)CC(=O)S: 2.41 ± 0.02, -0.35 ± 0.02
OCOC1(Cl)CC=C1F → OCOC1CC(Cl)=C1F: 3.33 ± 0.03, 0.05 ± 0.03